Calculated reaction energies (gas phase, no zero-point energy; reactants and products apart; closed-shell steps only; machine-learned potential, ±3 kJ/mol)

reactant: CC1C(O)=C1S.O[C@H]1[C@H]2C[C@@]12Br
product: C[C@H]1[C@@H](S)[C@]1(O)O[C@H]1[C@H]2C[C@@]12Br
reaction energy: -173 kJ/mol

reactant: COC(CN)OC(C)(C)O
product: CC(C)=O.COC(O)CN
reaction energy: 29 kJ/mol

reactant: COC(CN)OC(C)(C)O
product: C.COC(CN)OC(C)=O
reaction energy: -8 kJ/mol

reactant: COC(CN)OC(C)(C)O
product: C=N.COCOC(C)(C)O
reaction energy: 112 kJ/mol

reactant: C=C[C@]1(C#N)C[C@H]1Br
product: C/C=C(C#N)\C=C\Br
reaction energy: -62 kJ/mol

reactant: C=C[C@]1(C#N)C[C@H]1Br
product: C=CC(C#N)C(=C)Br
reaction energy: -26 kJ/mol